Easiest reactions found, calculated (gas phase, no zero-point energy; products apart; ±0.02 eV)

C=C/N=C\NCS

| product | reaction energy (eV) | barrier (eV) |
|---|---|---|
| C/C=N\C=N\CS | 0.00 | 1.36 |
| SCNC1CC=N1 | 0.51 | 2.07 |
| C=C/N=C\N=C.S | 0.95 | 2.46 |
| C1=NCCSCN1 | -0.50 | 2.78 |

CNC(=O)C(=O)O

| product | reaction energy (eV) | barrier (eV) |
|---|---|---|
| C/N=C(/O)C(=O)O | 0.74 | 2.20 |
| CN=C=O.O.[C-]#[O+] | 1.18 | 2.40 |
| CN1C(=O)C1(O)O | 2.33 | 2.66 |
| COC(=N)C(=O)O | 0.76 | 3.34 |

C=C(P)COC(C)=O

| product | reaction energy (eV) | barrier (eV) |
|---|---|---|
| CC1(O)CC(=P)CO1 | 0.16 | 2.22 |
| CC(=O)OCC(C)=P | -0.12 | 2.91 |
| C=C(CO)PC(C)=O | 0.48 | 3.05 |
| C=C1COC(C)OP1 | -0.10 | 3.17 |
| C=C(P)COC(=C)O | 1.20 | 3.28 |
| CC1(O)C=C(P)CO1 | 0.24 | 3.66 |
| C=C=P.COC(C)=O | 1.34 | 4.09 |

C=C(C)C(=C)/N=C(/C)F

| product | reaction energy (eV) | barrier (eV) |
|---|---|---|
| CC1=C(/N=C(/C)F)CC1 | 0.20 | 1.93 |
| C=C(C)C1=NC(C)(F)C1 | 0.17 | 2.05 |
| C=C(F)NC(=C)C(=C)C | 0.49 | 3.20 |
| C#CC.C=C=NC(C)F | 2.28 | 3.73 |